[1,4] hydrogen shift, calculated barrier and reaction energy (gas phase, no zero-point energy; closed-shell steps only; from a machine-learned potential)

barrier, reaction energy in kcal/mol
- C=C1SCCN1N → CC1=[N+](N)[CH-]CS1: 81.3 ± 0.6, 33.7 ± 0.5
- O=C=C1N=COC1=O → O=Cc1[n+]#coc1[O-]: 126.3 ± 0.6, 64.5 ± 0.6
- C=C1SCCN1N → CC1=[N+]([NH-])CCS1: 41.0 ± 0.5, 10.8 ± 0.5
- C=C(NS)C(=O)NNC → C/[NH+]=N/C([O-])=C(\C)NS: 49.5 ± 0.6, 11.8 ± 0.6
- COC(N)(N)C#CN(C)S → COC(N)(N)C=C=[N+](C)[S-]: 43.6 ± 0.7, -3.5 ± 0.8
- C=C/C(S)=C(\C)N(C)NS → C/C=C([S-])/C(C)=[N+](/C)NS: 35.4 ± 0.8, -0.9 ± 0.7
- CCC(=C=S)SN → CC/C(=C\[S-])[S+]=N: 45.9 ± 2.1, 6.5 ± 0.5
- C1COC(=C2OCS2)O1 → [CH-]1OC(C2OCCO2)=[S+]1: 67.6 ± 0.6, 23.5 ± 0.7
- CC(=O)C(N)/C=C\[O-] → C/C([O-])=C(N)/C=C\O: 29.6 ± 0.6, 10.2 ± 0.6
- C=CC1=C([C]N)C1 → C=CC1CC1=C=N: 48.2 ± 0.5, -33.2 ± 0.5
- C=C(C)N1COC(=O)C1=O → C=C(C)[n+]1coc(O)c1[O-]: 105.7 ± 0.7, 41.1 ± 0.7
- CC(C)=C=CSN → CC(C)=C[CH-][S+]=N: 35.8 ± 0.5, 0.1 ± 0.5